Loss of ketene, calculated (electronic energies, gas phase; products apart, ions in contact; closed-shell steps only)

(reaction energy; kJ/mol)
CCC(=O)/C=C(/O)OC(C)=O | C=C=O.CCC(=O)CC(=O)O | 55 ± 2
C=COC(C)=C=CC | C=C=O.CC#CCC | 17 ± 1
CS/C(=C\N)SC(C)=O | C=C=O.CSC(=S)CN | 127 ± 3
CS/C(=C\N)SC(C)=O | C=C=O.CS[C@H]1S[C@H]1N | 155 ± 3
CB(O)C(C)=O | C=C=O.CBO | 136 ± 2
CO/C([O-])=C(/C)C(=O)OC(C)=O | C=C=O.CO/C([O-])=C(/C)C(=O)O | 123 ± 2
CC(=O)OCC(=O)/C=C\O | C=C=O.O=C(/C=C\O)CO | 156 ± 2
CC(=O)N/C(O)=C/C(=O)CS | C=C=O.N=C(O)CC(=O)CS | 188 ± 3
C=C(O)C(Br)CC | C=C=O.CCCBr | 70 ± 2